Calculated barriers for different R in [R]COC(=O)OC with hydrogen fluoride (addition) (gas phase, electronic energies; relative to separate molecules; lowest routes found; ±0.7 kcal/mol)

R = phenyl: COC(=O)OCc1ccccc1.F → COC(O)(F)OCc1ccccc1

barrier, reaction energy (kcal/mol)
- formyl  32  5
- difluoromethyl  33  5
- dimethylamino  35  9
- trifluoromethoxy  34  6
- cyclobutyl  30  6
- propargyl  32  6
- hydroxy  32  7
- carboxymethyl  31  7
- H  31  6
- carboxy  33  6
- ethynyl  34  6
- allyl  31  6
- methylsulfinyl  33  1
- methoxymethyl  33  5
- fluoromethyl  32  6
- chloro  33  6
- chloromethyl  31  6
- phenyl  32  7
- 2-thienyl  32  8